Lowest calculated barriers found (gas phase, electronic energies; products apart; closed-shell steps only; from a machine-learned potential)

**CC1=C(F)C(C)(N)SCNC1**

| product | barrier (kJ/mol) | reaction energy (kJ/mol) | kind |
|---|---|---|---|
| C=NC/C(C)=C(/F)C(C)(N)S | 170 ± 3 | +63 ± 3 |  |
| C=C1SCNCC(C)=C1F.N | 317 ± 3 | +65 ± 3 | loss of ammonia |

**C=C(N)C1(C)ON=C(N)O1**

| product | barrier (kJ/mol) | reaction energy (kJ/mol) | kind |
|---|---|---|---|
| C=C(N)C(=C)O/N=C(/N)O | 200 ± 3 | +49 ± 3 |  |
| CC(=O)C1(N)CN=C(N)O1 | 254 ± 9 | -183 ± 3 |  |
| C=C(N)C1(C)ONC(=N)O1 | 267 ± 3 | +41 ± 3 | [1,3] hydrogen shift |
| CC(=N)C1(C)ON=C(N)O1 | 290 ± 3 | -7 ± 3 | [1,3] hydrogen shift |

**N#CCc1cccc(CS)c1**

| product | barrier (kJ/mol) | reaction energy (kJ/mol) | kind |
|---|---|---|---|
| N#CCC1=CC=CC2(CS2)C1 | 253 ± 9 | +111 ± 3 |  |

**C=C=C[C@]1(C)C[C@@H]1Br**

| product | barrier (kJ/mol) | reaction energy (kJ/mol) | kind |
|---|---|---|---|
| C=C=CC(C)(Br)C=C | 163 ± 9 | -30 ± 2 |  |
| C#CC.C=C1CC1Br | 285 ± 2 | +156 ± 2 |  |
| C#C/C=C(\C)C(C)Br | 309 ± 2 | -53 ± 2 |  |
| Br.C=C=CC1(C)C=C1 | 317 ± 2 | +184 ± 2 | loss of hydrogen bromide |

**C=C(OCC)OC(O)OC**

| product | barrier (kJ/mol) | reaction energy (kJ/mol) | kind |
|---|---|---|---|
| CCOC(C)=O.COC=O | 82 ± 2 | -122 ± 2 |  |
| C=C(OC=O)OCC.CO | 190 ± 2 | +26 ± 2 | loss of methanol |
| C=C(OC)OCC.O=CO | 270 ± 2 | -9 ± 2 | loss of formic acid |
| C#COC(O)OC.CCO | 358 ± 2 | +193 ± 2 | loss of ethanol |
| C#COCC.COC(O)O | 379 ± 2 | +177 ± 2 |  |
| C=COC(O)OC.CC=O | 422 ± 2 | +50 ± 2 | loss of acetaldehyde |

**CCC#CC(C)(Cl)CC**

| product | barrier (kJ/mol) | reaction energy (kJ/mol) | kind |
|---|---|---|---|
| C=C(C#CCC)CC.Cl | 201 ± 3 | +70 ± 3 | loss of hydrogen chloride |
| C/C=C(\C)C#CCC.Cl | 206 ± 3 | +65 ± 3 | loss of hydrogen chloride |
| C#CCC.C=C(Cl)CC | 462 ± 3 | +112 ± 3 |  |

**CSC1(CO)CCNN1**

| product | barrier (kJ/mol) | reaction energy (kJ/mol) | kind |
|---|---|---|---|
| CS.OCC1=NNCC1 | 167 ± 3 | +45 ± 3 | loss of methanethiol |
| CSC1([CH-]O)CCN[NH2+]1 | 303 ± 3 | +268 ± 3 | [1,3] hydrogen shift |
| CSC1(CO)C[CH-]N[NH2+]1 | 364 ± 3 | +340 ± 3 | hydrogen shift |
| C=O.CSC1CCNN1 | 380 ± 3 | +108 ± 3 | loss of formaldehyde |

**C=CO[C@H](C)[BH2-][O+]1[C@@H](Cl)C12CC2**

| product | barrier (kJ/mol) | reaction energy (kJ/mol) | kind |
|---|---|---|---|
| C=CO[C@H](C)BO[C@@H](Cl)C1CC1 | 151 ± 4 | -304 ± 4 |  |
| C=COC(C)BOC1(CCl)CC1 | 157 ± 4 | -284 ± 4 |  |